Calculated relative energies of isomers, kcal/mol (gas phase, electronic energies; best shapes found; ±0.5 kcal/mol)

| isomer | energy |
|---|---|
| CN1C=C(O)CNC1 | 0.0 |
| C=NCC(O)/C=N/C | 7.9 |
| C=NC/C(O)=C\NC | 16.1 |
| CNCN(C)C=C=O | 20.5 |

| isomer | energy |
|---|---|
| C=C/C(C)=C(/C#CN)C[SiH3] | 0.0 |
| C=CC(C)C1=C=C(N)[SiH2]C1 | 8.2 |
| C=C[C@@H](C)[C@@]1(C#CN)C[SiH2]1 | 16.9 |

| isomer | energy |
|---|---|
| CC1=NCSCC1O | 0.0 |
| C=C1NCSCC1O | 4.2 |
| C[C@@]12NCSC[C@@H]1O2 | 11.4 |
| C=C(C=O)NCSC | 15.9 |
| C=NC(=C)C(O)CS | 20.3 |
| C=C(C=O)NC[SH+][CH2-] | 70.5 |
| C=C=NCSC[CH-][OH2+] | 104.9 |

| isomer | energy |
|---|---|
| COC/C=C\C=N | 0.0 |
| CN=C=CCOC | 11.4 |
| COC/C=C1/CN1 | 25.6 |

| isomer | energy |
|---|---|
| CNC(C)CC#N | 0.0 |
| CNC(C)C=C=N | 27.5 |
| C=[NH+]C(C)/C=C/[NH-] | 63.7 |
| C[NH2+]C(C)C#C[NH-] | 74.9 |

| isomer | energy |
|---|---|
| BrC1=CBSCC1 | 0.0 |
| BC1=CC(Br)CS1 | 31.6 |
| BC1=C(Br)CCS1 | 33.8 |
| C/C=C(/Br)C1=[S+][BH2-]1 | 46.5 |
| BrC1(C2=[S+][BH2-]2)CC1 | 55.9 |
| [BH2-]=C1[SH+]CC=C1Br | 65.8 |
| Br[C@@]12B[C@H]1SCC2 | 76.2 |